Calculated reactions, lowest barriers found (electronic energies, gas phase; products apart; closed-shell steps only)

reaction, reaction energy, barrier (kcal/mol)
CC/C(=C(/C)Br)C([SiH3])C=N>>CCC(/C([SiH3])=C/N)=C(/C)Br,-4.5 ± 0.7,55.8 ± 0.7
CC/C(=C(/C)Br)C([SiH3])C=N>>C=C(Br)/C(=C\C=N)CC.[SiH4],+28.4 ± 0.7,63.5 ± 0.7
CC/C(=C(/C)Br)C([SiH3])C=N>>C=C(Br)/C(CC)=C(/[SiH3])CN,+6.4 ± 0.7,70.1 ± 2.1
CC/C(=C(/C)Br)C([SiH3])C=N>>CC[C@@]1([C@@H](C)Br)N=C[C@@H]1[SiH3],+7.4 ± 0.7,91.2 ± 0.7
CC/C(=C(/C)Br)C([SiH3])C=N>>C#N.CC/C(C[SiH3])=C(/C)Br,+6.5 ± 0.7,98.5 ± 0.8
CBCSC(C)=S>>CC1=[S+][B-](C)(C)S1,-33.0 ± 0.5,41.1 ± 0.5
CBCSC(C)=S>>CBCC(=S)SC,+3.8 ± 0.5,49.6 ± 0.5